Computed activation energies (gas phase, no zero-point energy; relative to the pair in contact; closed-shell steps only; from a machine-learned potential, ±0.5 kcal/mol)

reactant: O=C(C=[CH2:3])[CH:2]=[CH2:1].[Cl-:4]
product: [O-]C1=C[CH2:3][CH:2]1[CH2:1][Cl:4]
bonds: formed C1-Cl4, C2-C3
barrier: 64.3 kcal/mol

reactant: C=C[C:2](=O)C=[CH2:1].[Cl-:3]
product: C=C[CH:2]([O-])/C=[CH:1]/[Cl:3]
bonds: broken C1-H4; formed C1-Cl3, C2-H4
barrier: 93.5 kcal/mol